Easiest reactions found, calculated (gas phase, electronic energies; products apart; from a machine-learned potential, ±0.014 eV)

reactant: C#CCCCC(C)=O
product: C=C=C.C=CC(C)=O
barrier: 2.32 eV
reaction energy: 1.08 eV

reactant: C#CCCCC(C)=O
product: CC1(O)C=C=CCC1
barrier: 2.55 eV
reaction energy: 0.92 eV

reactant: C#CCCCC(C)=O
product: CC1CCC=C=CO1
barrier: 2.75 eV
reaction energy: 0.83 eV

reactant: C#CCCCC(C)=O
product: C#CCCCC(=C)O
barrier: 3.05 eV
reaction energy: 0.53 eV